Isomers by computed energy, kcal/mol (gas phase, no zero-point energy; best shapes found)

isomer,energy
CC(C)=C(N)CN(C)C=O,0.0
CNCC(NC=O)=C(C)C,6.9 ± 0.7
CC(C)=C1CN(C)C(O)N1,9.6 ± 0.7

isomer,energy
CN(C=O)CB(O)O,0.0
COB(O)CNC=O,9.3 ± 0.6
CNCB(O)OC=O,13.0 ± 0.6
CO/C=N/CB(O)O,15.3 ± 0.6

isomer,energy
CC1OCNC([SiH3])=C1F,0.0
C=N/C([SiH3])=C(/F)C(C)O,10.1 ± 0.6
C=C/C(F)=C(/[SiH3])NCO,12.9 ± 0.6

isomer,energy
O=CN1CCOC(=O)C1,0.0
O=CCN(C=O)CC=O,18.9 ± 0.6
O=CCN(C=O)/C=C/O,26.6 ± 0.6
O=CC/N=C/OCC=O,37.2 ± 0.6

isomer,energy
CC1=NC=CCN[C@@]12P[C@@H]2O,0.0
CC1=C(C(O)P)NCC=C=N1,25.7 ± 0.8
C[C@@H]1N=C=CCN[C@@]12P[C@H]2O,27.4 ± 0.8
CC1=[N+]=C=CCN[C@@H]1[C@H]([O-])P,81.2 ± 2.1

isomer,energy
CC[C@@H](C)S[C@H](O)C=O,0.0
C[C@@H](C=O)[C@@H](C)SCO,1.7 ± 0.6
C/C(=C/O)C(C)SCO,10.0 ± 0.6

isomer,energy
C/N=C/NC(=O)S,0.0
CN/C=N\C(O)=S,1.2 ± 0.5
C/N=C/N=C(/O)S,12.8 ± 0.5

isomer,energy
O=CCC(=O)NCCC(=O)O,0.0
O=CCN(C=O)CCC(=O)O,12.3 ± 0.8
O=CN(/C=C/O)CCC(=O)O,19.7 ± 0.8

isomer,energy
CC1COCCN(C=O)C1,0.0
C=C(C)CN(C=O)CCO,5.5 ± 0.7
C=C(C)CNCCOC=O,12.7 ± 0.7
C=C(C)CN1CCOC1O,19.0 ± 0.7

isomer,energy
NC(=S)/C=C(/CS)CBr,0.0
N=C(S)CC1(CBr)CS1,8.2 ± 0.6
N=C(S)/C=C(/CS)CBr,12.3 ± 0.6
N/C(S)=C\C1(CBr)CS1,13.7 ± 0.6
C=C(/C=C(/S)NBr)CS,41.7 ± 0.6